Addition, calculated (gas phase, no zero-point energy; relative to separate molecules; closed-shell steps only; ±0.8 kcal/mol)

(barrier; kcal/mol)
C1=C2NCCC12.N=C=C=COO>>N#C/C(=C/OO)[C@@]12C[C@@H]1CCN2  -3.3
FC1=NSCO1.O=NO>>O=NOC1(F)NSCO1  18.4
C/N=C(\S)Cl.CC1CC(=S)P1>>CN[C@@](S)(Cl)SC1=C[C@@H](C)P1  22.9
C=C(CCl)PC.C=CC(F)CBr>>C/P=C(/CCl)C[C@@H](C)[C@@H](F)CBr  24.9
C=C([SiH3])SC.CN=C1CPC1>>C=NC1(CC([SiH3])SC)CPC1  30.1
C=C1CNNS1.CC1=C(Cl)PN1>>CC1=C(Cl)P(C2(C)CNNS2)N1  35.6
C=CC(P)C#N.SC1CN1CCl>>C[C@@H](S[C@@H]1CN1CCl)[C@H](P)C#N  42.9
C/C(P)=C/C=O.O=C=CC1CS1>>C/C(P)=C/C(O)C(=O)/C=C1\CS1  47.5
COC1=NC1=O.SC1CO1>>COC1=C(O)N1SC1CO1  49.3
C#CC#C.N#CC1(Br)CC1>>C#CC#CC(=N)C1(Br)CC1  72.7